Calculated reactions and barriers (gas phase, electronic energies; reactants and products apart)

reactant: O[NH2:3].[CH2:1]=[O:2]
product: O[NH:3][CH2:1][OH:2]
bonds: broken N3–H4; formed C1–N3, O2–H4
barrier: 26.9 ± 0.3 kcal/mol
reaction energy: -21.3 ± 0.3 kcal/mol

reactant: N[OH:3].[CH2:1]=[O:2]
product: N[O:3][CH2:1][OH:2]
bonds: broken O3–H4; formed C1–O3, O2–H4
barrier: 33.4 ± 0.3 kcal/mol
reaction energy: -18.6 ± 0.3 kcal/mol

reactant: O=[CH2:1].[NH2:2][OH:3]
product: O=[CH:1][NH2+:2][O-:3].[H:4][H:5]
bonds: broken C1–H4, O3–H5; formed C1–N2, H4–H5
barrier: 46.8 ± 0.3 kcal/mol
reaction energy: 31.2 ± 0.3 kcal/mol

reactant: O=[CH2:1].[NH2:2][OH:3]
product: O=[CH:1][OH:3].[NH3:2]
bonds: broken C1–H4, N2–O3; formed C1–O3, H4–N2
barrier: 71.4 ± 2.0 kcal/mol
reaction energy: -65.5 ± 0.3 kcal/mol